Calculated relative energies of isomers, kcal/mol (electronic energies, gas phase; best shapes found; from a machine-learned potential, ±0.5 kcal/mol)

C1=NCC[C@H]2P[C@@H]12  0.0
PC1C=CCN=C1  3.3
C1=C[C@H]2P[C@H]2NC1  8.7
PC1=CN2CC2C1  20.3
PC1=CC2CN2C1  22.5
PC1C=C[CH-][NH+]=C1  23.2